Computed reactions, easiest found (electronic energies, gas phase; reactants and products apart; closed-shell steps only)

From CNC(=O)C(O)S
  CNC(=O)C=S.O   energy change +15 ± 1 kcal/mol; Ea = 36 ± 1 kcal/mol
  C[NH2+]C(=O)C(O)[S-]   energy change +32 ± 1 kcal/mol; Ea = 36 ± 1 kcal/mol
  C/N=C(/O)C(O)S   energy change +18 ± 1 kcal/mol; Ea = 49 ± 1 kcal/mol
  CNC(=O)C=O.S   energy change +14 ± 1 kcal/mol; Ea = 51 ± 1 kcal/mol
  CN.O=CS.[C-]#[O+]   energy change +31 ± 1 kcal/mol; Ea = 56 ± 1 kcal/mol
  CN/C(O)=C(\O)S   energy change +24 ± 1 kcal/mol; Ea = 66 ± 1 kcal/mol

From Clc1ccc(C2CCCCC2)cc1
  ClC1=C[C@@H]2[C@H](C=C1)C21CCCCC1   energy change +33 ± 1 kcal/mol; Ea = 85 ± 2 kcal/mol

From C1O[C@@H]1[C@H]1CC[C@H]([C@@H]2CO2)CC1
  O=CC[C@H]1CC[C@H]([C@@H]2CO2)CC1   energy change -21 ± 1 kcal/mol; Ea = 67 ± 2 kcal/mol

From CCC1C=CC1.N=C/C=N\CS
  CC[C@@H]1CC[C@H]1[C@H](C=N)/N=C/S   energy change -39 ± 1 kcal/mol; Ea = 30 ± 1 kcal/mol